Calculated relative energies of isomers, kcal/mol (gas phase, no zero-point energy; best shapes found; ±0.7 kcal/mol)

C/C=C(/S)BO < CCC(=S)BO < CC/C(S)=B/O
0.0, 0.7, 25.7

CNC1=C(O)OC(C)C1=O < C/N=C1\C(=O)[C@@H](C)O[C@H]1O < C/N=C(/C=O)C(=O)C(C)O < C=CC(=O)/C(=N\C)C(O)O
0.0, 16.1, 20.1, 23.3